Calculated reactions (gas phase, electronic energies; relative to separate molecules; from a machine-learned potential, ±1 kcal/mol)

reaction, barrier (kcal/mol)
C/C=C(/Cl)SC.C=C(O)C1C=C1 >> CS[C@@H](Cl)[C@@H](C)CC(O)=C1C=C1  38.0